Calculated reactions, lowest barriers found (gas phase, electronic energies; products apart; from a machine-learned potential)

COC(O)CCC(=O)O
* COC1CCC(O)(O)O1, energy change 9 ± 1 kcal/mol; barrier 47 ± 1 kcal/mol
* CO.O=CCCC(=O)O, energy change 16 ± 1 kcal/mol; barrier 48 ± 1 kcal/mol  (loss of methanol)
* COC1CCC(=O)O1.O, energy change 8 ± 1 kcal/mol; barrier 51 ± 1 kcal/mol  (loss of water)
* COC(O)CC=C(O)O, energy change 25 ± 1 kcal/mol; barrier 76 ± 1 kcal/mol  ([1,3] hydrogen shift)
* CCC(O)OC.O=C=O, energy change -2 ± 1 kcal/mol; barrier 78 ± 1 kcal/mol  (loss of carbon dioxide)
* COC(O)CC=C=O.O, energy change 41 ± 1 kcal/mol; barrier 85 ± 1 kcal/mol  (loss of water)
* CCC(=O)O.COC=O, energy change 3 ± 1 kcal/mol; barrier 88 ± 1 kcal/mol

* * *

COC(C)(O)C=O
* CC(=O)C=O.CO, energy change 14 ± 1 kcal/mol; barrier 45 ± 1 kcal/mol  (loss of methanol)
* C/C(O)=C/O.C=O, energy change 22 ± 1 kcal/mol; barrier 55 ± 1 kcal/mol  (loss of formaldehyde)
* C=C(C=O)OC.O, energy change 17 ± 1 kcal/mol; barrier 72 ± 1 kcal/mol  (loss of water)
* COC(C)=C=O.O, energy change 30 ± 1 kcal/mol; barrier 78 ± 1 kcal/mol  (loss of water)

* * *

COC(O)CC=O
* C=CO.COC=O, energy change 10 ± 1 kcal/mol; barrier 39 ± 1 kcal/mol
* CO.O=CCC=O, energy change 18 ± 1 kcal/mol; barrier 48 ± 1 kcal/mol  (loss of methanol)
* CO[C@H]1C[C@@H](O)O1, energy change 11 ± 1 kcal/mol; barrier 55 ± 1 kcal/mol
* CO[C@H]1C[C@H](O)O1, energy change 12 ± 1 kcal/mol; barrier 55 ± 1 kcal/mol
* CO/C=C/C=O.O, energy change 13 ± 1 kcal/mol; barrier 58 ± 1 kcal/mol  (loss of water)
* CO.O=C/C=C/O, energy change 18 ± 1 kcal/mol; barrier 63 ± 1 kcal/mol  (loss of methanol)
* CO/C=C\C=O.O, energy change 17 ± 1 kcal/mol; barrier 65 ± 1 kcal/mol  (loss of water)
* COC(O)/C=C/O, energy change 10 ± 1 kcal/mol; barrier 72 ± 1 kcal/mol  ([1,3] hydrogen shift)
* COC(O)/C=C\O, energy change 6 ± 1 kcal/mol; barrier 74 ± 1 kcal/mol  ([1,3] hydrogen shift)

* * *

COC(O)(Br)CC#N
* Br.COC(=O)CC#N, energy change -2 ± 1 kcal/mol; barrier 18 ± 1 kcal/mol  (loss of hydrogen bromide)
* Br.CO/C(O)=C/C#N, energy change 15 ± 1 kcal/mol; barrier 25 ± 1 kcal/mol  (loss of hydrogen bromide)
* CO.N#CCC(=O)Br, energy change 12 ± 1 kcal/mol; barrier 46 ± 1 kcal/mol  (loss of methanol)
* C=C=N.COC(=O)Br, energy change 28 ± 1 kcal/mol; barrier 52 ± 1 kcal/mol
* COC(O)(C#N)CBr, energy change 11 ± 1 kcal/mol; barrier 63 ± 1 kcal/mol

* * *

COC(O)(COC(F)(F)F)N(C)C
* CNC.COC(=O)COC(F)(F)F, energy change 2 ± 1 kcal/mol; barrier 34 ± 1 kcal/mol  (loss of dimethylamine)
* CN(C)C(=O)COC(F)(F)F.CO, energy change 0 ± 1 kcal/mol; barrier 37 ± 1 kcal/mol  (loss of methanol)
* COC(=O)N(C)C.COC(F)(F)F, energy change -11 ± 1 kcal/mol; barrier 61 ± 1 kcal/mol

* * *

C=C(C)C(O)(CC1CC1)OC
* C=C(C)C(=O)CC1CC1.CO, energy change 10 ± 1 kcal/mol; barrier 46 ± 1 kcal/mol  (loss of methanol)
* COC1(CC2CC2)OC1(C)C, energy change 11 ± 1 kcal/mol; barrier 71 ± 1 kcal/mol
* C=CC.COC(=O)CC1CC1, energy change 0 ± 1 kcal/mol; barrier 80 ± 1 kcal/mol  (loss of propene)
* C=C(C)C(=O)OC.CC1CC1, energy change -3 ± 1 kcal/mol; barrier 88 ± 1 kcal/mol

* * *

COC(O)(CCl)c1ccc(Cl)cc1
* CO.O=C(CCl)c1ccc(Cl)cc1, energy change 11 ± 1 kcal/mol; barrier 46 ± 1 kcal/mol  (loss of methanol)
* CO.O/C(=C\Cl)c1ccc(Cl)cc1, energy change 18 ± 1 kcal/mol; barrier 65 ± 1 kcal/mol  (loss of methanol)
* C=O.O/C(CCl)=C1\C=CC(Cl)=CC1, energy change 45 ± 1 kcal/mol; barrier 70 ± 1 kcal/mol  (loss of formaldehyde)
* CCl.COC(=O)c1ccc(Cl)cc1, energy change -5 ± 1 kcal/mol; barrier 75 ± 1 kcal/mol  (loss of chloromethane)
* COC(=O)CCl.Clc1ccccc1, energy change 2 ± 1 kcal/mol; barrier 80 ± 1 kcal/mol
* CO[C@]1(CCl)O[C@]12C=CC(Cl)=CC2, energy change 46 ± 1 kcal/mol; barrier 81 ± 1 kcal/mol

* * *

COC(O)(CC(C)=O)C1CC1
* CC(=O)CC(=O)C1CC1.CO, energy change 13 ± 1 kcal/mol; barrier 49 ± 1 kcal/mol  (loss of methanol)
* CC(=O)CC(O)=C1CC1.CO, energy change 35 ± 1 kcal/mol; barrier 69 ± 1 kcal/mol  (loss of methanol)
* C/C=C/C(O)(CC(C)=O)OC, energy change -5 ± 1 kcal/mol; barrier 77 ± 2 kcal/mol
* C=C(C)C(O)(CC(C)=O)OC, energy change -2 ± 1 kcal/mol; barrier 81 ± 2 kcal/mol